Computed reactions, easiest found (electronic energies, gas phase; products apart)

reaction, barrier, reaction energy (eV)
CC(F)=[N+]=[N-]>>C[C]F.N#N,0.54 ± 0.02,-0.12 ± 0.02
CC(F)=[N+]=[N-]>>C=C(F)N=N,2.12 ± 0.09,-0.14 ± 0.02
CC(F)=[N+]=[N-]>>C=C=[N+]=[N-].F,3.03 ± 0.02,0.69 ± 0.02
CC(F)=[N+]=[N-]>>C=C(F)[NH+]=[N-],3.53 ± 0.03,0.93 ± 0.02
C[Si](C)(C)CC=[N+]=[N-]>>C=C[Si](C)(C)C.N#N,1.16 ± 0.02,-2.02 ± 0.02
C[Si](C)(C)CC=[N+]=[N-]>>C=C/N=N\[Si](C)(C)C,1.77 ± 0.09,0.27 ± 0.02
C[Si](C)(C)CC=[N+]=[N-]>>C[Si](C)(C)CC1N=N1,1.98 ± 0.09,0.28 ± 0.02
C[Si](C)(C)CC=[N+]=[N-]>>C[Si]1(C)CC=NNC1,2.45 ± 0.02,-0.38 ± 0.02
C[Si](C)(C)CC=[N+]=[N-]>>CN1N=CC[Si]1(C)C,2.65 ± 0.03,-1.02 ± 0.02
N#Cc1ccc(CC=[N+]=[N-])cc1>>C=Cc1ccc(C#N)cc1.N#N,1.42 ± 0.04,-2.17 ± 0.04
N#Cc1ccc(CC=[N+]=[N-])cc1>>N#CC1=C[C@@H]2N3N=CC[C@@]23C=C1,1.65 ± 0.04,1.09 ± 0.04
N#Cc1ccc(CC=[N+]=[N-])cc1>>N#Cc1ccc(/C=C/N=N)cc1,2.20 ± 0.04,-0.02 ± 0.04
N#Cc1ccc(CC=[N+]=[N-])cc1>>N#Cc1ccc2c(c1)NN=CC2,2.26 ± 0.04,-1.01 ± 0.04
CN(C)CC=[N+]=[N-]>>C=CN(C)C.N#N,1.35 ± 0.02,-2.24 ± 0.02
CN(C)CC=[N+]=[N-]>>C[N+]1(C)[CH-]C1.N#N,1.48 ± 0.02,0.50 ± 0.02
CN(C)CC=[N+]=[N-]>>CN1CC=NNC1,2.03 ± 0.02,-0.68 ± 0.02
CN(C)CC=[N+]=[N-]>>CN1CC=NN1C,3.50 ± 0.02,0.03 ± 0.02
CS(=O)(=O)CC=[N+]=[N-]>>C=C/N=N\S(C)(=O)=O,2.02 ± 0.09,0.59 ± 0.02
CS(=O)(=O)CC=[N+]=[N-]>>CS(=O)(=O)/C=C/N=N,2.55 ± 0.02,0.57 ± 0.02
CS(=O)(=O)CC=[N+]=[N-]>>O=S1(=O)CC=NNC1,2.59 ± 0.03,-0.33 ± 0.03
CS(=O)(=O)CC=[N+]=[N-]>>CS(=O)(=O)/C=C\N=N,2.62 ± 0.02,0.50 ± 0.02
CS(=O)(=O)CC=[N+]=[N-]>>N=NC1CS(=O)(=O)C1,2.65 ± 0.02,0.22 ± 0.02
CS(=O)(=O)CC=[N+]=[N-]>>C=S(=O)(O)CC=[N+]=[N-],2.73 ± 0.02,1.98 ± 0.02
CC(Cc1ccccc1)=[N+]=[N-]>>C[C@@]12C[C@@]13C=CC=C[C@H]3N=N2,1.67 ± 0.03,0.93 ± 0.03
CC(Cc1ccccc1)=[N+]=[N-]>>CC1(Cc2ccccc2)N=N1,1.79 ± 0.09,0.19 ± 0.03
CC(Cc1ccccc1)=[N+]=[N-]>>C=C(Cc1ccccc1)N=N,2.30 ± 0.03,0.17 ± 0.03
CC(Cc1ccccc1)=[N+]=[N-]>>C[N-][N+]#CCc1ccccc1,3.80 ± 0.09,1.19 ± 0.03
[N-]=[N+]=CCc1cccs1>>C1=C[C@@H]2N3N=CC[C@@]23S1,1.42 ± 0.03,0.66 ± 0.03
[N-]=[N+]=CCc1cccs1>>C1=NNc2ccsc2C1,2.28 ± 0.03,-0.83 ± 0.03
[N-]=[N+]=CCc1cccs1>>C#[N+][N-]C1C=CSC1=C,2.35 ± 0.03,2.03 ± 0.03
[N-]=[N+]=CCc1cccs1>>N=N/C=C\c1cccs1,2.39 ± 0.03,-0.07 ± 0.03
[N-]=[N+]=CCc1cccs1>>C1=NN2[C@@H]3C=C(C1)S[C@@H]32,2.74 ± 0.03,2.39 ± 0.03
CC(O)=[N+]=[N-]>>C[C]O.N#N,0.43 ± 0.02,-0.59 ± 0.02
CC(O)=[N+]=[N-]>>CC1(O)N=N1,1.65 ± 0.09,-0.24 ± 0.02
CC(O)=[N+]=[N-]>>C=C(O)N=N,1.90 ± 0.09,-0.48 ± 0.02